Computed reactions and their energies (gas phase, no zero-point energy; reactants and products apart; from a machine-learned potential)

reactant: CCC#C/C(CF)=N\CO
product: CCC=C=C(CF)/N=C/O
reaction energy: -9.6 ± 0.7 kcal/mol

reactant: CCC#C/C(CF)=N\CO
product: CCC=C=C(CF)/N=C\O
reaction energy: -8.4 ± 0.7 kcal/mol

reactant: CCC#C/C(CF)=N\CO
product: C=O.CCC#CC(=N)CF
reaction energy: 16.9 ± 0.7 kcal/mol

reactant: CCC#C/C(CF)=N\CO
product: C=NC(=C=C(O)CC)CF
reaction energy: 2.3 ± 0.7 kcal/mol

reactant: NO[C@H]1C[C@@H]2C(=O)N2C1
product: NOC1CC=NC1.[C-]#[O+]
reaction energy: -18.1 ± 0.6 kcal/mol

reactant: NO[C@H]1C[C@@H]2C(=O)N2C1
product: N.O=C1CC2C(=O)N2C1
reaction energy: -34.4 ± 0.6 kcal/mol

reactant: CC1S/C1=C1/OC1=O
product: CC1[S+]=C1C([O-])=C=O
reaction energy: 1.6 ± 0.6 kcal/mol

reactant: CC1S/C1=C1/OC1=O
product: C=C/C(S)=C1\OC1=O
reaction energy: -7.3 ± 0.6 kcal/mol

reactant: CO/C(=C(/C)N)C(C)C
product: CN/C(C)=C(\O)C(C)C
reaction energy: -6.5 ± 0.6 kcal/mol

reactant: CO/C(=C(/C)N)C(C)C
product: COC(C(C)=N)C(C)C
reaction energy: -4.4 ± 0.6 kcal/mol

reactant: C[C@H]1CCC([C@H](Cl)Br)=N1
product: Br.CC1=N/C(=C/Cl)CC1
reaction energy: 11.0 ± 0.7 kcal/mol

reactant: C[C@H]1CCC([C@H](Cl)Br)=N1
product: CC1CC/C(=C(\Cl)Br)N1
reaction energy: 4.2 ± 0.6 kcal/mol

reactant: C[C@H]1CCC([C@H](Cl)Br)=N1
product: CC1=N/C(=C\Br)CC1.Cl
reaction energy: 11.9 ± 0.6 kcal/mol

reactant: C[C@H]1CCC([C@H](Cl)Br)=N1
product: C.ClC(Br)C1=CCC=N1
reaction energy: 21.5 ± 0.6 kcal/mol

reactant: C[C@H]1CCC([C@H](Cl)Br)=N1
product: C/C=C(\N=C\C)C(Cl)Br
reaction energy: 19.1 ± 0.6 kcal/mol

reactant: C[C@H]1CCC([C@H](Cl)Br)=N1
product: C=C(N=C(C)C)C(Cl)Br
reaction energy: 16.7 ± 0.6 kcal/mol

reactant: C#C[C@H]1OC[C@@H]1OCO
product: C#C[C@H]1OC[C@@H]1O.C=O
reaction energy: 17.5 ± 0.4 kcal/mol

reactant: O=CO/C(C=O)=[NH+]\[O-]
product: O=CO/C(=C/O)N=O
reaction energy: 7.9 ± 0.6 kcal/mol

reactant: C=C(F)c1nc(=S)oo1.C=C1NN(C)S1
product: CN1N=C(CC(C)(F)C2=NC(=S)OO2)S1
reaction energy: -44.0 ± 1.1 kcal/mol

reactant: FC1(Cl)C=CCN1CCl
product: FC1=CC(Cl)CN1CCl
reaction energy: 2.0 ± 0.6 kcal/mol

reactant: FC1(Cl)C=CCN1CCl
product: ClCn1cccc1Cl.F
reaction energy: -2.1 ± 0.6 kcal/mol

reactant: FC1(Cl)C=CCN1CCl
product: ClCN1CC=C=C1Cl.F
reaction energy: 64.4 ± 0.6 kcal/mol

reactant: FC1(Cl)C=CCN1CCl
product: C=C[C@H](Cl)[C@@](F)(Cl)N=C
reaction energy: 18.8 ± 0.6 kcal/mol

reactant: FC1(Cl)C=CCN1CCl
product: C=NC(F)(Cl)/C=C\CCl
reaction energy: 18.9 ± 0.6 kcal/mol

reactant: C[C@]1(S)ON[C@@H]1S
product: CC(=S)C(S)NO
reaction energy: -10.4 ± 0.5 kcal/mol

reactant: C=C(Cl)C(CC)N=O
product: CC/C=C(/Cl)CN=O
reaction energy: 1.3 ± 0.6 kcal/mol

reactant: C=C(Cl)C(CC)N=O
product: C=C(Cl)/C(CC)=[NH+]\[O-]
reaction energy: -9.3 ± 0.6 kcal/mol

reactant: C=C(Cl)C(CC)N=O
product: C#CCl.CC/C=N\O
reaction energy: 30.7 ± 0.6 kcal/mol

reactant: C=C(Cl)C(CC)N=O
product: C=C=C(CC)N=O.Cl
reaction energy: 24.9 ± 0.6 kcal/mol

reactant: C=C(Cl)C(CC)N=O
product: C#CC(CC)N=O.Cl
reaction energy: 31.3 ± 0.6 kcal/mol

reactant: C#CC(C)/N=C(/C)N(N)SN
product: C#CC(C)N/C(C)=N\N.N=S
reaction energy: 33.0 ± 2.1 kcal/mol

reactant: C#CC(C)/N=C(/C)N(N)SN
product: CC1=NC(C)(N(N)SN)C=C1
reaction energy: -37.4 ± 0.8 kcal/mol